Computed reactions and their energies (gas phase, electronic energies; relative to the pair in contact; products in contact; machine-learned potential)

reactant: C=C/C=C/c1ccc(Cl)cc1.CC(=O)[O-]
product: CC(=O)OC/C=C\[CH-]c1ccc(Cl)cc1
reaction energy: 5.8 ± 1.1 kcal/mol

* * *

reactant: C=C/C=C/CF.CC#[O+]
product: C=C[CH+]C(CF)C(C)=O
reaction energy: 4.0 ± 0.6 kcal/mol

* * *

reactant: C=C/C=C\C(F)F.CC#[O+]
product: C=C=[O+]C(CC=C)C(F)F
reaction energy: 30.2 ± 0.7 kcal/mol

* * *

reactant: C=C/C=C/CO.CC#[O+]
product: CC1=[O+]CC=CC1CO
reaction energy: -30.9 ± 0.4 kcal/mol

reactant: C=C/C=C/CO.CC#[O+]
product: C/C=[O+]/CC=C=CCO
reaction energy: 7.8 ± 0.4 kcal/mol

reactant: C=C/C=C/CO.CC#[O+]
product: C=C=[O+]CC/C=C/CO
reaction energy: 22.9 ± 0.4 kcal/mol

* * *

reactant: C#CC/C=C/C=C.CC#[O+]
product: C#CC/C=C/[CH+]C.C=C=O
reaction energy: 10.6 ± 0.4 kcal/mol

* * *

reactant: C=C/C=C\O.CC#[O+]
product: CC1=[O+]C(O)C=CC1
reaction energy: -31.2 ± 0.3 kcal/mol

reactant: C=C/C=C\O.CC#[O+]
product: C/C=C\C=[OH+].C=C=O
reaction energy: 4.1 ± 0.3 kcal/mol

reactant: C=C/C=C\O.CC#[O+]
product: C=C=O.[CH2+]/C=C/CO
reaction energy: 24.1 ± 0.4 kcal/mol